Computed reactions, easiest found (gas phase, electronic energies; products apart; machine-learned potential)

**OC1=CCCC1(O)S**
- O.OC1=CCCC1=S: Ea = 151 ± 2 kJ/mol, ΔE = 3 ± 2 kJ/mol
- O=C1CCC=C1O.S: Ea = 161 ± 2 kJ/mol, ΔE = 9 ± 2 kJ/mol
- O[C@]12CCC[C@@]1(O)S2: Ea = 211 ± 2 kJ/mol, ΔE = -9 ± 2 kJ/mol
- OC1=CCC=C1O.S: Ea = 215 ± 2 kJ/mol, ΔE = 75 ± 2 kJ/mol
- O[C@]12CCC[C@@]1(S)O2: Ea = 242 ± 2 kJ/mol, ΔE = 32 ± 2 kJ/mol
- CC/C=C(/O)C(O)=S: Ea = 297 ± 2 kJ/mol, ΔE = 6 ± 2 kJ/mol
- O/C=C/CCC(O)=S: Ea = 316 ± 2 kJ/mol, ΔE = 20 ± 2 kJ/mol


**CC1C2=C1C(=O)C2**
- C/C=C1\CC1=C=O: Ea = 37 ± 1 kJ/mol, ΔE = -187 ± 1 kJ/mol
- C=C1C(=C=O)C1C: Ea = 78 ± 1 kJ/mol, ΔE = -190 ± 1 kJ/mol


**O=C=C=C(F)S[C@H]1N[C@H]1P**
- O=C=CC(F)=S.PC1C=N1: Ea = 114 ± 3 kJ/mol, ΔE = 49 ± 3 kJ/mol
- O=C1C=C(F)S[C@H]2N[C@H]2P1: Ea = 188 ± 9 kJ/mol, ΔE = -120 ± 3 kJ/mol
- O=C=C(N/C=C\P)C(F)=S: Ea = 188 ± 3 kJ/mol, ΔE = -125 ± 3 kJ/mol
- O=C=C[C@]1(F)P[C@@H]2N[C@@H]2S1: Ea = 271 ± 3 kJ/mol, ΔE = -108 ± 3 kJ/mol